Easiest calculated reactions found for NCc1ccco1, by partner (gas phase, no zero-point energy; relative to separate molecules; ±0.9 kcal/mol)

| partner | products | barrier (kcal/mol) | reaction energy (kcal/mol) |
|---|---|---|---|
| formonitrile oxide | NC[C@@]12OC=C[C@@H]1C=NO2 | 18 | -37 |
| hydrazoic acid | NC[C@@]12NN=N[C@@H]1C=CO2 | 27 | -14 |
| phenol | NCC1=C[C@@H]([C@H]2C=CC=CC2=O)CO1 | 38 | 11 |
| imidazole | NC[C@@]12C=C[C@@H](O1)[C@@H]1NC=CN12 | 39 | 23 |
| pyridine | NC[C@@]12OC=C[C@@H]1[C@@H]1C=C[C@H]2N=C1 | 36 | 8 |
| isoprene | C=C(C)[C@@H]1C[C@]2(CN)C=C[C@H]1O2 | 24 | -10 |
| borane | B[C@@H]1C=C[C@@H](CN)O1 | 21 | -10 |
| methylenetrimethylphosphorane | CP1(C)(C)CC2C=C(CN)OC21 | 40 | 5 |
| 2-methoxybutadiene | COC1=CC[C@@H]2OC(CN)=C[C@@H]2C1 | 30 | -25 |
| cyclopentadiene | NCC1=C[C@@H]2[C@H](O1)[C@@H]1C=C[C@H]2C1 | 22 | -14 |